Easiest reactions found, calculated (gas phase, electronic energies; products apart; from a machine-learned potential)

Start: C[C@H]1OCN[C@]1(C)C=N

| product | barrier (eV) | reaction energy (eV) |
|---|---|---|
| C=[NH+][C-](C)C=N.CC=O | 1.78 ± 0.03 | +1.58 ± 0.03 |
| C[C@H]1OCN2[C@H](N)[C@]12C | 2.55 ± 0.09 | +0.40 ± 0.03 |
| C=C(C=N)C(C)OCN | 2.96 ± 0.03 | +0.64 ± 0.03 |
| C=N[C@](C)(C=N)[C@@H](C)O | 3.03 ± 0.03 | +0.43 ± 0.03 |

Start: CC(F)(S)P(F)N=N

| product | barrier (eV) | reaction energy (eV) |
|---|---|---|
| CC(F)=S.N/N=P/F | 0.84 ± 0.02 | +0.76 ± 0.02 |
| CC(F)=S.N/N=P\F | 0.90 ± 0.02 | +0.01 ± 0.02 |
| C=C(F)S.N/N=P\F | 1.64 ± 0.03 | +0.55 ± 0.03 |
| C=C(F)S.N/N=P/F | 1.89 ± 0.02 | +1.30 ± 0.03 |
| CC(=S)P(F)N=N.F | 2.05 ± 0.02 | +0.36 ± 0.03 |

Start: C=NN1[SiH2]CNC1=C=O

| product | barrier (eV) | reaction energy (eV) |
|---|---|---|
| C#N.O=CC1=N[SiH2]CN1 | 0.94 ± 0.03 | -1.94 ± 0.03 |